Calculated relative energies of isomers, kcal/mol (gas phase, electronic energies; best shapes found; machine-learned potential)

isomer,energy
CN1C(=O)C1(F)CO,0
CN1OC(C)(F)C1=O,7 ± 1
C=C(F)C(=O)N(C)O,7 ± 1
C=C(F)C1(O)ON1C,29 ± 1
C/C(F)=C(\[O-])[N+](C)=O,40 ± 2

isomer,energy
CC(=O)C/C=C/CF,0
C=C1CCC(CF)O1,0
C[C@H]1C=C[C@H](CF)O1,4 ± 1
C/C(O)=C\C=C\CF,5 ± 1
C[C@]1(O)C[C@H]1/C=C\F,19 ± 1

isomer,energy
COC/C(Cl)=C1/CCC(C)C1,0
C=C1CC[C@H](C)[C@]1(Cl)COC,0
C=CCC/C(C)=C(\Cl)COC,20 ± 1
C=CCC(Cl)(COC)C(=C)C,21 ± 1

isomer,energy
C=C1CCC(C(F)(F)F)C1,0
C=C(C)C/C=C/C(F)(F)F,18 ± 1
CC1=CC(CC(F)(F)F)C1,21 ± 1